Calculated reaction path (gas phase, electronic energies; from a machine-learned potential, ±2 kJ/mol)

C/N=C(/C)C(S)C=O → CN[C@@]1(C)S[C@H]1C=O

Reactant (Å):
C -0.33 -0.52 -1.88
N 0.82 -0.01 -1.16
C 0.76 0.25 0.08
C 1.97 0.78 0.78
C -0.49 0.13 0.95
S -1.53 1.61 0.85
C -1.25 -1.18 0.77
O -0.71 -2.25 0.82
H -0.34 -0.06 -2.87
H -1.30 -0.33 -1.40
H -0.22 -1.59 -2.01
H 2.77 0.94 0.07
H 2.30 0.06 1.54
H 1.73 1.71 1.29
H -0.15 0.12 1.99
H -1.49 1.73 -0.48
H -2.34 -1.08 0.63

Transition state (Å), 228 kJ/mol above it:
C -0.43 -0.56 -1.81
N 0.53 0.35 -1.16
C 0.64 0.33 0.18
C 1.88 0.88 0.76
C -0.52 0.07 1.05
S -1.29 1.69 0.58
C -1.37 -1.17 0.84
O -0.89 -2.27 0.82
H -0.42 -0.34 -2.87
H -1.46 -0.44 -1.44
H -0.13 -1.60 -1.66
H 2.35 1.58 0.07
H 2.56 0.03 0.88
H 1.71 1.33 1.73
H -0.25 0.11 2.11
H -0.26 1.29 -0.85
H -2.45 -0.99 0.75

Product (Å), at -3 kJ/mol:
C -0.78 -0.30 -1.80
N 0.40 0.21 -1.13
C 0.37 0.53 0.24
C 1.65 1.21 0.67
C -0.28 -0.32 1.27
S -1.17 1.25 1.06
C -1.04 -1.57 0.97
O -0.73 -2.64 1.45
H -0.60 -0.24 -2.88
H -1.68 0.26 -1.55
H -0.93 -1.35 -1.56
H 1.82 2.10 0.07
H 2.48 0.52 0.53
H 1.59 1.51 1.71
H 0.28 -0.42 2.19
H 0.79 0.99 -1.63
H -1.94 -1.46 0.34

Bond lengths, start to saddle to product (Å; atoms in order): S6-H16 1.34, 1.80, 3.34; N2-H16 2.98, 1.27, 1.01; C3-S6 2.77, 2.39, 1.89